Computed barriers and reaction energies (gas phase, no zero-point energy; relative to separate molecules; machine-learned potential, ±0.9 kcal/mol)

reactant: CP[NH:3]C#[C:4]N.F[C:1]#[C:2]C1=CC1
product: CP[N:3]=C=[C:4](N)/[C:2](C1=CC1)=[CH:1]/F
bonds: broken N3-H5; formed C1-H5, C2-C4
barrier: 24.4 kcal/mol
reaction energy: -70.0 kcal/mol